Loss of methane, calculated (electronic energies, gas phase; reactants and products apart; closed-shell steps only; machine-learned potential)

(barrier, reaction energy; kJ/mol)
CC(=O)O.N>>C.N.O=C=O  226 ± 2  -28 ± 1
C[C@@H]1NC=C[Si@H]1C>>C.CC1N=CC=[SiH]1  327 ± 2  193 ± 2
COC1(C)PC=C1C>>C.COC1=PC=C1C  357 ± 2  143 ± 9
CCCC(C)NCCN>>C.CCC/C=N/CCN  358 ± 9  50 ± 3
C[SiH2]CC(C)(O)CSS>>C.C[SiH2]CC(=O)CSS  365 ± 3  32 ± 3
CCCC(C)PCC>>C.CCC/C=P/CC  366 ± 9  77 ± 2
CC/C=C/P(C)C>>C.C/C=C\C=P\C  381 ± 2  87 ± 2
C=[N+](C)[O-].COCCC(=O)O>>C.C=[N+](C)[O-].O=CCC(=O)O  381 ± 9  5 ± 3
C[Si](C)(C)/C=C/CO>>C.C[Si](C)=C/C=C\O  382 ± 2  173 ± 2
COC(C)(OC)N(C)CCO>>C.COC(OC)=[N+](C)[CH-]CO  383 ± 3  243 ± 3
C/N=C/C(C(C)=N)=C(/C)F>>C.C/N=C/C(C#N)=C(/C)F  387 ± 9  18 ± 3
C[Si](C)(C)/C=C/CO>>C.C=[Si](C)/C=C/CO  389 ± 2  208 ± 2
CC(=N)C1(C(=O)Br)CC1>>C.N#CC1(C(=O)Br)CC1  423 ± 3  32 ± 3